Computed reactions, easiest found (gas phase, electronic energies; products apart; machine-learned potential)

# CC1(N=O)CN=NSC1=S

| product | barrier (kcal/mol) | reaction energy (kcal/mol) | kind |
|---|---|---|---|
| Cc1cnnsc1=S.N=O | 36.9 ± 0.7 | 13.6 ± 0.7 |  |
| C=C1CN=NSC1=S.N=O | 39.5 ± 0.7 | 25.8 ± 0.7 |  |
| C=NN1ON=C(C)C(=S)S1 | 52.4 ± 2.1 | 23.3 ± 0.8 | [3,3] sigmatropic shift |